Calculated relative energies of isomers, eV (electronic energies, gas phase; best shapes found; machine-learned potential)

O=NOCF < O=[N+]([O-])CF < [O-]/[N+](O)=C\F
0.00, 0.25 ± 0.02, 1.01 ± 0.02

N[C@@H]1CC[C@H](F)S1 < N[C@@H]1C[C@H](F)CS1 < N/C=C/CC(F)S < N=CCCC(F)S < NC(S)C/C=C/F
0.00, 0.09 ± 0.02, 0.75 ± 0.02, 0.77 ± 0.02, 0.96 ± 0.02

N=C1OCC(O)C1(O)O < O=C1[C@H](O)CO[C@H]1NO < O[C@@H]1CO[C@H]2NO[C@@]12O
0.00, 2.15 ± 0.03, 2.49 ± 0.03

CC1(C)CC#[N+][P-]1 < CC1(C)C=C2N=[PH]21 < C#CN=[PH]=C(C)C
0.00, 0.23 ± 0.09, 0.41 ± 0.09

C=CC=C=CC=C=O < O=C=CC#CC1CC1 < O=C1C=C=C=CCC1 < CCC=C=C=C=C=O < O=CC=C=C=C1CC1 < OC1=CC1=C=C1CC1
0.00, 0.34 ± 0.01, 0.40 ± 0.01, 0.65 ± 0.02, 1.04 ± 0.01, 2.81 ± 0.01

C/N=C(/SCl)C(C)=O < C=N[C@@]1(S)O[C@]1(C)Cl < C=C(Cl)C1(O)SN1C < CN1S[C@@]12O[C@]2(C)Cl
0.00, 0.67 ± 0.02, 1.00 ± 0.02, 1.54 ± 0.02